Easiest reactions found, calculated (gas phase, electronic energies; products apart; ±0.3 kcal/mol)

reaction, barrier, reaction energy (kcal/mol)
CCC1(C)OC(=O)O1 -> CCC(C)=O.O=C=O | 29.4 | -12.4